Lowest calculated barriers found (gas phase, electronic energies; products apart; ±0.6 kcal/mol)

# NC1C(F)(F)C1(Cl)Cl
  NC(Cl)C(Cl)=C(F)F   Ea = 31.7 kcal/mol   reaction energy -16.5 kcal/mol
  Cl.N=CC(Cl)=C(F)F   Ea = 33.3 kcal/mol   reaction energy -1.6 kcal/mol  (loss of hydrogen chloride)
  NC(F)C(F)=C(Cl)Cl   Ea = 34.9 kcal/mol   reaction energy -14.4 kcal/mol
  F.N=CC(F)=C(Cl)Cl   Ea = 38.9 kcal/mol   reaction energy -2.5 kcal/mol  (loss of hydrogen fluoride)
  F.NC1=C(F)C1(Cl)Cl   Ea = 82.8 kcal/mol   reaction energy 26.8 kcal/mol  (loss of hydrogen fluoride)